Calculated start, saddle point and product (electronic energies, gas phase; machine-learned potential, ±3 kJ/mol)

C=NC(O)(/N=C/O)SC(C)C → C/N=C(O)/N=C/O.CC(C)=S

Start (Å)
C 0.799 2.304 -0.303
N 0.379 1.395 -1.085
C 0.836 0.041 -0.875
O 1.897 -0.005 0.032
N 1.268 -0.579 -2.105
C 0.668 -0.256 -3.172
O 1.001 -0.800 -4.347
S -0.605 -0.956 -0.314
C -0.899 -0.263 1.343
C -2.397 -0.314 1.614
C -0.110 -0.992 2.420
H 1.498 2.122 0.509
H 0.444 3.315 -0.469
H 2.368 -0.821 -0.163
H -0.138 0.463 -3.253
H 1.714 -1.428 -4.172
H -0.585 0.782 1.295
H -2.949 0.277 0.887
H -2.604 0.072 2.612
H -2.762 -1.341 1.570
H 0.957 -0.955 2.217
H -0.420 -2.036 2.471
H -0.298 -0.532 3.392

Saddle point (Å), 133 kJ/mol above the start
C 0.508 1.690 0.411
N 0.598 1.231 -0.849
C 1.365 0.173 -1.035
O 2.376 -0.093 -0.184
N 1.566 -0.374 -2.310
C 0.569 -0.336 -3.100
O 0.656 -0.782 -4.347
S -0.385 -1.323 -0.214
C -0.877 -0.432 1.160
C -2.328 0.020 1.187
C -0.316 -0.820 2.515
H 1.332 1.553 1.110
H -0.092 2.583 0.539
H 2.860 -0.841 -0.550
H -0.414 0.035 -2.837
H 1.561 -1.090 -4.481
H -0.288 0.695 0.937
H -2.609 0.442 0.225
H -2.489 0.763 1.970
H -2.977 -0.833 1.388
H 0.743 -1.056 2.443
H -0.839 -1.700 2.891
H -0.458 -0.013 3.236

Product (Å), -3 kJ/mol from the start
C 0.407 2.295 1.016
N 0.438 1.756 -0.336
C 1.274 0.834 -0.559
O 2.101 0.338 0.391
N 1.488 0.229 -1.806
C 0.510 0.237 -2.614
O 0.608 -0.281 -3.833
S -0.561 -2.458 -0.802
C -1.004 -1.618 0.517
C -2.145 -0.646 0.505
C -0.289 -1.746 1.827
H 1.390 2.647 1.329
H -0.290 3.127 1.046
H 2.637 -0.341 -0.035
H -0.468 0.656 -2.399
H 1.506 -0.621 -3.926
H 0.084 1.547 1.745
H -2.693 -0.689 -0.431
H -1.753 0.364 0.640
H -2.819 -0.848 1.339
H 0.525 -2.461 1.767
H -0.993 -2.056 2.601
H 0.109 -0.773 2.122

Changing bonds at start, saddle and product (Å; atoms numbered as listed): C3–S8 1.84, 2.44, 3.78; C9–H17 1.09, 1.29, 3.57; C1–H17 2.61, 1.38, 1.09